Lowest calculated barriers found (gas phase, electronic energies; reactants and products apart; from a machine-learned potential)

Start: C/N=C(/N)C(C)C#N
- CNC(=N)C(C)C#N: activation energy 46 ± 1 kcal/mol   energy change -3 ± 1 kcal/mol
- CCC#N.CN=C=N: activation energy 85 ± 1 kcal/mol   energy change 20 ± 1 kcal/mol

---

Start: CCOC(=O)P.NC(Cl)(Cl)N=O
- CCOC(=O)P[NH+]([O-])C(N)(Cl)Cl: activation energy 22 ± 2 kcal/mol   energy change -12 ± 1 kcal/mol
- CCOC(=O)[PH2]1ON1C(N)(Cl)Cl: activation energy 33 ± 1 kcal/mol   energy change -14 ± 1 kcal/mol
- CCOC(=O)PN=O.NC(Cl)Cl: activation energy 35 ± 2 kcal/mol   energy change -2 ± 2 kcal/mol
- CCO.O=NC(Cl)(Cl)NC(=O)P: activation energy 49 ± 1 kcal/mol   energy change 9 ± 1 kcal/mol

---

Start: C#CC(C)[SiH2]C
- CC=C=C[SiH2]C: activation energy 48 ± 1 kcal/mol   energy change -5 ± 1 kcal/mol

---

Start: CS[C@@H](S)[C@@H](C)CO
- CC(C=S)CO.CS: activation energy 36 ± 1 kcal/mol   energy change 21 ± 1 kcal/mol
- CS/C=C(\C)CO.S: activation energy 60 ± 1 kcal/mol   energy change 18 ± 1 kcal/mol
- C=C(C)C(S)SC.O: activation energy 71 ± 1 kcal/mol   energy change 10 ± 1 kcal/mol
- CCCO.CSC=S: activation energy 79 ± 1 kcal/mol   energy change 14 ± 1 kcal/mol
- CC[C@@H](O)[C@H](S)SC: activation energy 107 ± 1 kcal/mol   energy change -3 ± 1 kcal/mol